Isomers, calculated energies in kJ/mol (electronic energies, gas phase; best shapes found)

C/C(F)=C(/[SiH3])C(C)C < CC(C)=C([SiH3])C(C)F < C=C(C)[C@H]([SiH3])[C@H](C)F < CC/C=C(\[SiH3])C(C)F < C=C([C@@H](C)[SiH3])[C@H](C)F < C[C@H](F)[C@@]1([SiH3])C[C@H]1C < CC(C)C(=[SiH2])C(C)F
0, 1 ± 2, 3 ± 2, 8 ± 2, 12 ± 2, 31 ± 2, 90 ± 2

---

C[C@H](NO)[C@@]1(C)N=C(Cl)C1=O < C=C(/N=C(\Cl)C=O)C(C)NO < C/C(=N\C(Cl)=C=O)C(C)NO < C[C@]1(/N=C(/Cl)C=O)C[C@@H]1NO
0, 6 ± 3, 40 ± 3, 64 ± 3

---

O=C1CCCCC1 < CC1CCC(=O)C1 < OC1=CCCCC1 < CC1C=C(O)CC1 < CC1(O)CC=CC1 < C=C1CCC(C)O1 < C=CCCC(C)=O < C=C1CCCCO1 < C=CCCC(=C)O
0, 8 ± 1, 40 ± 1, 56 ± 1, 61 ± 1, 74 ± 1, 82 ± 1, 90 ± 1, 131 ± 1

---

C=C1CC[C@H]2O[Si@@H]1C(=C)C2=O < C=CC(=C)[SiH2]C(=C)C(=O)C=O < C=CC1=[SiH]C(=C)C(=O)C(O)C1 < C=C1[SiH2]C2=CCC(OC2)C1=O < C=C[C@]12CC[C@@]1(C(=O)C=O)[SiH2]2 < C=C1[SiH2]C2=CCC1(C=O)OC2
0, 203 ± 3, 204 ± 3, 207 ± 3, 279 ± 3, 391 ± 3

---

Cc1[nH]cnc1S < CC1NC=NC1=S < CC1N=CN=C1S < CC1S/C1=N/C=N
0, 40 ± 2, 53 ± 2, 161 ± 2

---

N=C1OCC(=S)OC1N < N=CC(N)OC(=S)C=O < N=C/C=N\OCC(=O)S < N=C/C=N\OCC(O)=S < NC1C=NOCC(=S)O1 < C=C1O[C@H](N)[C@@H](N=O)S1 < S[C@]12CON=C[C@H](N1)O2
0, 41 ± 3, 166 ± 3, 173 ± 3, 182 ± 3, 202 ± 3, 256 ± 3